Computed reactions, easiest found (gas phase, electronic energies; products apart; closed-shell steps only)

Start: C#CC(C)(C)N(C)OC
→ C#CC(C)(C)N=C.CO: barrier 242 ± 3 kJ/mol; ΔE -72 ± 3 kJ/mol  (loss of methanol)
→ C#CC(=C)C.CNOC: barrier 301 ± 3 kJ/mol; ΔE 85 ± 3 kJ/mol
→ C=C1CON(C)C1(C)C: barrier 319 ± 3 kJ/mol; ΔE -136 ± 3 kJ/mol

* * *

Start: C/N=C\CCCCl
→ C=CCl.C=CNC: barrier 276 ± 2 kJ/mol; ΔE 110 ± 2 kJ/mol
→ C=CN=C.CCCl: barrier 347 ± 9 kJ/mol; ΔE 89 ± 2 kJ/mol

* * *

Start: C=C(O)C(C)NCC
→ CCNC(C)C(C)=O: barrier 248 ± 2 kJ/mol; ΔE -42 ± 2 kJ/mol  ([1,3] hydrogen shift)
→ C#CC(C)NCC.O: barrier 350 ± 2 kJ/mol; ΔE 135 ± 2 kJ/mol  (loss of water)
→ C.C=NC(C)C(=C)O: barrier 362 ± 9 kJ/mol; ΔE 71 ± 2 kJ/mol  (loss of methane)
→ C=C=C(C)NCC.O: barrier 369 ± 2 kJ/mol; ΔE 115 ± 2 kJ/mol  (loss of water)
→ C=C=O.CCNCC: barrier 386 ± 2 kJ/mol; ΔE 83 ± 2 kJ/mol  (loss of ketene)
→ C/C=N\CC.C=CO: barrier 454 ± 2 kJ/mol; ΔE 103 ± 2 kJ/mol